Computed reactions, easiest found (electronic energies, gas phase; ±0.6 kcal/mol)

reaction, barrier, reaction energy (kcal/mol)
N#CC1=CCCC=N1 >> N#CC1=NCCC=C1  45.1  +1.6
N#CC1=CCCC=N1 >> N#CC1=NC=CCC1  45.5  +0.7
N#CC1=CCCC=N1 >> N#CC1=N[C@@H]2C[C@@H]2C1  60.1  +10.0
N#CC1=CCCC=N1 >> N#CC1=NC[C@@H]2C[C@H]12  64.6  +10.0
N#CC1=CCCC=N1 >> N#C[C@@H]1[C@H]2CC=CN12  73.7  +21.1